Easiest reactions found, calculated (electronic energies, gas phase; products apart, ions in contact; closed-shell steps only; machine-learned potential)

Reactant: CC1(ON=S)COCO[SiH2]1
Product: CC(=O)COCO[SiH2]N=S
Reaction energy: -27 ± 2 kcal/mol
Barrier: 24 ± 1 kcal/mol

Reactant: CC1(ON=S)COCO[SiH2]1
Product: C[C@@]12COCO[Si@@H]1N(S)O2
Reaction energy: -19 ± 1 kcal/mol
Barrier: 34 ± 1 kcal/mol

Reactant: CC1(ON=S)COCO[SiH2]1
Product: C[C@@]1([O-])COCO[Si@@H]1[NH+]=S
Reaction energy: -25 ± 2 kcal/mol
Barrier: 41 ± 1 kcal/mol

Reactant: CC1(ON=S)COCO[SiH2]1
Product: CC1=COCO[SiH2]1.O=NS
Reaction energy: 6 ± 1 kcal/mol
Barrier: 43 ± 1 kcal/mol

Reactant: CC1(ON=S)COCO[SiH2]1
Product: C=C1COCO[SiH2]1.O=NS
Reaction energy: 14 ± 1 kcal/mol
Barrier: 45 ± 1 kcal/mol

Reactant: CC1(ON=S)COCO[SiH2]1
Product: CC1=[SiH]OCOC1.O=NS
Reaction energy: 35 ± 1 kcal/mol
Barrier: 54 ± 2 kcal/mol

Reactant: N/C=C(/CF)C1CN=N1
Product: C=C/C(=C\N)CF.N#N
Reaction energy: -59 ± 1 kcal/mol
Barrier: 23 ± 2 kcal/mol

Reactant: N/C=C(/CF)C1CN=N1
Product: C=N/N=C/C(=C\N)CF
Reaction energy: -19 ± 1 kcal/mol
Barrier: 26 ± 1 kcal/mol

Reactant: N/C=C(/CF)C1CN=N1
Product: C=N/N=C\C(=C/N)CF
Reaction energy: -13 ± 1 kcal/mol
Barrier: 37 ± 1 kcal/mol

Reactant: N/C=C(/CF)C1CN=N1
Product: N=C[C@@]1(CF)[C@H]2CNN21
Reaction energy: 23 ± 1 kcal/mol
Barrier: 38 ± 1 kcal/mol

Reactant: N/C=C(/CF)C1CN=N1
Product: C/N=N\C=C(\C=N)CF
Reaction energy: 5 ± 1 kcal/mol
Barrier: 57 ± 1 kcal/mol

Reactant: CCN(CF)NC
Product: C=N.CCNCF
Reaction energy: -3 ± 1 kcal/mol
Barrier: 75 ± 1 kcal/mol

Reactant: O=C(CF)CC1CCN1
Product: O[C@@]1(CF)C[C@@H]2CCN21
Reaction energy: 18 ± 1 kcal/mol
Barrier: 51 ± 1 kcal/mol

Reactant: O=C(CF)CC1CCN1
Product: C1=CNC1.C=C(O)CF
Reaction energy: 40 ± 1 kcal/mol
Barrier: 61 ± 1 kcal/mol

Reactant: O=C(CF)CC1CCN1
Product: C=CCC(=O)CF.C=N
Reaction energy: 17 ± 1 kcal/mol
Barrier: 62 ± 2 kcal/mol

Reactant: O=C(CF)CC1CCN1
Product: O/C(=C\C1CCN1)CF
Reaction energy: 3 ± 1 kcal/mol
Barrier: 72 ± 1 kcal/mol

Reactant: CCC(CCCl)N(C)C
Product: C=CC(CC)N(C)C.Cl
Reaction energy: 19 ± 1 kcal/mol
Barrier: 60 ± 1 kcal/mol

Reactant: CCC(CCCl)N(C)C
Product: C=CC(CC)[NH+](C)C.[Cl-]
Reaction energy: 29 ± 1 kcal/mol
Barrier: 62 ± 1 kcal/mol

Reactant: CCN(C)C(Br)OC
Product: CCN(C)C.O=CBr
Reaction energy: 9 ± 1 kcal/mol
Barrier: 66 ± 1 kcal/mol

Reactant: CCN(C)C(Br)OC
Product: CCN(CBr)COC
Reaction energy: 1 ± 1 kcal/mol
Barrier: 80 ± 1 kcal/mol

Reactant: CCC1(C)C=CS1
Product: CC/C(C)=C\C=S
Reaction energy: -6 ± 1 kcal/mol
Barrier: 27 ± 1 kcal/mol

Reactant: CCC1(C)C=CS1
Product: C=C.CC1=CCS1
Reaction energy: 26 ± 1 kcal/mol
Barrier: 63 ± 1 kcal/mol

Reactant: C[C@@H](P)C[C@](C)(N)O
Product: CC(=O)CC(C)P.N
Reaction energy: 6 ± 1 kcal/mol
Barrier: 42 ± 1 kcal/mol

Reactant: C[C@@H](P)C[C@](C)(N)O
Product: CC(=N)CC(C)P.O
Reaction energy: 11 ± 1 kcal/mol
Barrier: 53 ± 1 kcal/mol

Reactant: C[C@@H](P)C[C@](C)(N)O
Product: C.CC(P)CC(=N)O
Reaction energy: 6 ± 1 kcal/mol
Barrier: 90 ± 1 kcal/mol

Reactant: C#CCC(N)(Cl)ON
Product: C#C/C=C(\N)ON.Cl
Reaction energy: 14 ± 1 kcal/mol
Barrier: 15 ± 1 kcal/mol

Reactant: C#CCC(N)(Cl)ON
Product: C#CCC(=N)ON.Cl
Reaction energy: 9 ± 1 kcal/mol
Barrier: 17 ± 1 kcal/mol

Reactant: C#CCC(N)(Cl)ON
Product: C=C=C.N=C(Cl)ON
Reaction energy: 18 ± 1 kcal/mol
Barrier: 59 ± 1 kcal/mol

Reactant: C=C[C@@H]1[C@H](N)[C@H]1C(=S)OC
Product: C=CC(/C=C(\S)OC)=C\N
Reaction energy: 3 ± 1 kcal/mol
Barrier: 36 ± 1 kcal/mol

Reactant: C=C[C@@H]1[C@H](N)[C@H]1C(=S)OC
Product: C=CC(C=[NH2+])/C=C(/[S-])OC
Reaction energy: 33 ± 1 kcal/mol
Barrier: 40 ± 1 kcal/mol

Reactant: C=C[C@@H]1[C@H](N)[C@H]1C(=S)OC
Product: C/C=C/C(C=N)C(=S)OC
Reaction energy: -7 ± 1 kcal/mol
Barrier: 47 ± 1 kcal/mol

Reactant: C=C[C@@H]1[C@H](N)[C@H]1C(=S)OC
Product: C/C=C\C(=C\N)C(=S)OC
Reaction energy: -17 ± 1 kcal/mol
Barrier: 56 ± 1 kcal/mol

Reactant: C=C[C@@H]1[C@H](N)[C@H]1C(=S)OC
Product: C/C=C\C(=C/N)C(=S)OC
Reaction energy: -17 ± 1 kcal/mol
Barrier: 59 ± 2 kcal/mol

Reactant: C=C[C@@H]1[C@H](N)[C@H]1C(=S)OC
Product: COC(=S)[C@H]1[C@@H]2CCN[C@@H]21
Reaction energy: -10 ± 1 kcal/mol
Barrier: 76 ± 2 kcal/mol

Reactant: C[C@@]12O[C@@H]1OCC2=C=O
Product: CC1C(=O)OCC1=C=O
Reaction energy: -34 ± 1 kcal/mol
Barrier: 39 ± 1 kcal/mol

Reactant: C[C@@]12O[C@@H]1OCC2=C=O
Product: CC1(C=O)OCC1=C=O
Reaction energy: 7 ± 1 kcal/mol
Barrier: 46 ± 1 kcal/mol

Reactant: C[C@@]12O[C@@H]1OCC2=C=O
Product: C=C1C(=C=O)COC1O
Reaction energy: -10 ± 1 kcal/mol
Barrier: 48 ± 1 kcal/mol

Reactant: C[C@@]12O[C@@H]1OCC2=C=O
Product: C=C1OC1OCC#CO
Reaction energy: 59 ± 1 kcal/mol
Barrier: 75 ± 1 kcal/mol

Reactant: C[C@H](O)[C@@H](C)OC(=O)O
Product: C[C@@H]1OC(O)(O)O[C@@H]1C
Reaction energy: 10 ± 1 kcal/mol
Barrier: 45 ± 1 kcal/mol

Reactant: C[C@H](O)[C@@H](C)OC(=O)O
Product: C=CC(C)O.O=C(O)O
Reaction energy: 19 ± 1 kcal/mol
Barrier: 46 ± 1 kcal/mol

Reactant: C[C@H](O)[C@@H](C)OC(=O)O
Product: C/C=C(/C)O.O=C(O)O
Reaction energy: 12 ± 1 kcal/mol
Barrier: 51 ± 1 kcal/mol

Reactant: C[C@H](O)[C@@H](C)OC(=O)O
Product: C[C@@H]1OC(=O)O[C@@H]1C.O
Reaction energy: 6 ± 1 kcal/mol
Barrier: 55 ± 1 kcal/mol

Reactant: C[C@H](O)[C@@H](C)OC(=O)O
Product: C=CC(C)OC(=O)O.O
Reaction energy: 17 ± 1 kcal/mol
Barrier: 73 ± 1 kcal/mol

Reactant: C[C@H](O)[C@@H](C)OC(=O)O
Product: C/C=C(/C)OC(=O)O.O
Reaction energy: 15 ± 1 kcal/mol
Barrier: 76 ± 1 kcal/mol

Reactant: C[C@H](O)[C@@H](C)OC(=O)O
Product: CC=O.CCOC(=O)O
Reaction energy: 16 ± 1 kcal/mol
Barrier: 99 ± 1 kcal/mol

Reactant: C[C@H](O)[C@@H](C)OC(=O)O
Product: CC(C)C(O)OC(=O)O
Reaction energy: -6 ± 1 kcal/mol
Barrier: 108 ± 1 kcal/mol

Reactant: C[C@H](O)[C@@H](C)OC(=O)O
Product: CC(O)C(=O)O.CC=O
Reaction energy: 20 ± 1 kcal/mol
Barrier: 111 ± 1 kcal/mol